Calculated reactions, lowest barriers found (gas phase, no zero-point energy; products apart; closed-shell steps only)

Start: O=C(Cl)C1=NCPCO1
* C=NC(=O)C(=O)Cl.C=P, barrier 163 ± 3 kJ/mol, ΔE 138 ± 3 kJ/mol
* C=PCNC(=O)C(=O)Cl, barrier 213 ± 3 kJ/mol, ΔE -22 ± 3 kJ/mol
* C=[PH]1CN=C(C(=O)Cl)O1, barrier 241 ± 3 kJ/mol, ΔE 21 ± 3 kJ/mol
* Cl.O=C=C1N=CPCO1, barrier 257 ± 3 kJ/mol, ΔE 164 ± 3 kJ/mol
* C=PC/N=C(\O)C(=O)Cl, barrier 282 ± 3 kJ/mol, ΔE 41 ± 3 kJ/mol
* O/C(Cl)=C1\OCP2CN12, barrier 309 ± 9 kJ/mol, ΔE 102 ± 3 kJ/mol
* O/C(Cl)=C1/N=CPCO1, barrier 363 ± 3 kJ/mol, ΔE 80 ± 3 kJ/mol
Start: CC12CSCNN1C2
* C=NN1CC1(C)CS, barrier 212 ± 2 kJ/mol, ΔE 26 ± 3 kJ/mol
* C=C1CNNCSC1, barrier 250 ± 2 kJ/mol, ΔE -37 ± 2 kJ/mol
* CC1CN=NCSC1, barrier 273 ± 9 kJ/mol, ΔE -50 ± 2 kJ/mol